Calculated relative energies of isomers, kcal/mol (electronic energies, gas phase; best shapes found)

| isomer | energy |
|---|---|
| CCC1=CC(=O)CC1 | 0.0 |
| C=C1CCC(=O)CC1 | 5.1 ± 0.3 |
| O=C1CCC2(CC2)C1 | 15.5 ± 0.3 |
| OC1=CC2(CC1)CC2 | 26.8 ± 0.3 |
| OC1=CCC2(CC2)C1 | 27.3 ± 0.3 |
| CC1(CC=C=O)CC1 | 35.9 ± 0.3 |
| C=CC1(CC=O)CC1 | 37.1 ± 0.3 |

| isomer | energy |
|---|---|
| CCC/N=C(\C)C(=O)[SiH3] | 0.0 |
| C[C@@H]1CN1[C@H](C)C(=O)[SiH3] | 18.3 ± 0.6 |
| C/C(=C(\O)[SiH3])N1CC1C | 23.3 ± 0.6 |

| isomer | energy |
|---|---|
| CC1(O)CCCC1=P | 0.0 |
| CC(=O)C[C@@H]1C[C@H]1P | 12.2 ± 0.6 |
| C=CC/C(P)=C(/C)O | 15.8 ± 0.6 |
| C[C@@]1(O)C[C@@H]2C[C@@]21P | 27.0 ± 0.6 |

| isomer | energy |
|---|---|
| O=C(O)Cc1ccc(C(F)(F)F)cc1 | 0.0 |
| O=C1CC2=CC=C(C(F)(F)F)CC2O1 | 24.8 ± 1.0 |
| O=C1C[C@@H]2C=CC(C(F)(F)F)=C[C@H]2O1 | 32.3 ± 1.0 |

| isomer | energy |
|---|---|
| CC(=O)C/C=C/P(C)(C)=O | 0.0 |
| CC(=O)CCC1CP1(C)=O | 16.8 ± 0.7 |
| CC(=O)/C=C\C=P(C)(C)O | 22.1 ± 0.7 |
| CC(=O)CC=C=P(C)(C)O | 46.4 ± 0.7 |

| isomer | energy |
|---|---|
| C=C(CC)C(N)O | 0.0 |
| CC[C@@]1(C)O[C@H]1N | 6.0 ± 0.5 |
| CC[C@@]1(C)N[C@H]1O | 9.3 ± 0.5 |